Calculated barriers (gas phase, electronic energies; machine-learned potential, ±3 kJ/mol)

{"reactant": "CC(SC(C)C)=C(O)O", "reactions_kj_mol": [{"product": "CC(=C=O)SC(C)C.O", "barrier": 225, "type": "loss of water"}, {"product": "CC(=S)C(=O)O.CCC", "barrier": 250}, {"product": "C=CC.CC(=S)C(O)O", "barrier": 255, "type": "loss of propene"}, {"product": "C=C(SC(C)C)C(=O)O.[H][H]", "barrier": 256, "type": "loss of hydrogen"}, {"product": "CC(C)C(C)(S)C(=O)O", "barrier": 268}]}